Calculated relative energies of isomers, kcal/mol (electronic energies, gas phase; best shapes found; machine-learned potential)

isomer,energy
NCCC/N=C/S,0.0
NC(S)N1CCC1,12.3 ± 0.5
NC([S-])[NH+]1CCC1,24.5 ± 0.5
[NH3+]C([S-])N1CCC1,31.2 ± 0.5

isomer,energy
CCCN(N)P1N=CNO1,0.0
CC1C=NP(ON)N(N)C1,11.4 ± 0.7
CC(C)/C=N\P(N=N)ON,25.2 ± 0.7
CC1=C[N-]P(ON)[NH+](N)C1,27.3 ± 0.7
NOP1N(N)CC2CN1C2,30.2 ± 0.7

isomer,energy
CNSC1(C=O)COC(=O)S1,0.0
CN1S[C@]2(C=O)CO[C@@]1(O)S2,16.9 ± 0.8
CNSC(C=O)(C=O)SC=O,20.7 ± 0.8

isomer,energy
C[C@H]1CC(=O)[C@H]2O[C@@H]12,0.0
C=CCC(=O)CC=O,0.2 ± 0.3
C=CCC(=O)C1CO1,21.9 ± 0.3
C1=C[C@H]([C@H]2CO2)OC1,26.2 ± 0.3
C=CC/C(O)=C1/CO1,45.1 ± 0.3